Computed reactant, transition state and product (gas phase, electronic energies; ±1.7 kJ/mol)

C=CC(COCC)C(=O)O → C/C=C/COCC.O=C=O (loss of carbon dioxide)

22
reactant, positions in Å
C -0.42 1.98 2.95
C -0.17 0.78 2.44
C 0.35 0.54 1.05
C -0.66 -0.20 0.20
O -0.14 -0.29 -1.10
C -0.94 -1.10 -1.94
C -0.34 -1.11 -3.32
C 1.62 -0.30 1.14
O 1.61 -1.46 1.44
O 2.79 0.34 0.90
H -0.24 2.88 2.37
H -0.81 2.10 3.95
H -0.35 -0.11 3.03
H 0.56 1.50 0.57
H -1.61 0.34 0.20
H -0.82 -1.20 0.63
H -0.99 -2.12 -1.52
H -1.96 -0.70 -1.96
H 0.67 -1.52 -3.29
H -0.94 -1.73 -3.98
H -0.30 -0.10 -3.72
H 2.61 1.25 0.65

22
transition state, 174 kJ/mol above the reactant
C 0.77 2.10 2.70
C -0.06 1.12 2.15
C 0.18 0.65 0.84
C -0.79 -0.30 0.19
O -0.56 -0.25 -1.19
C -1.17 -1.32 -1.88
C -0.75 -1.25 -3.33
C 1.74 -0.20 1.07
O 1.75 -1.24 0.47
O 2.55 0.46 1.74
H 1.05 2.93 2.06
H 0.67 2.34 3.75
H -0.67 0.50 2.81
H 0.53 1.41 0.15
H -1.83 -0.01 0.41
H -0.63 -1.32 0.57
H -0.86 -2.27 -1.43
H -2.26 -1.25 -1.79
H 0.33 -1.35 -3.40
H -1.21 -2.06 -3.89
H -1.05 -0.30 -3.77
H 1.78 1.36 2.44

22
product, -63 kJ/mol relative to the reactant
C 0.61 2.03 2.98
C -0.04 0.96 2.18
C -0.52 1.12 0.94
C -1.16 0.03 0.16
O -0.42 -0.16 -1.04
C -0.94 -1.22 -1.82
C -0.08 -1.36 -3.05
C 2.04 -0.88 0.13
O 1.48 -1.80 0.57
O 2.64 0.02 -0.30
H 0.63 2.97 2.44
H 0.09 2.19 3.93
H -0.13 -0.02 2.64
H -0.43 2.08 0.45
H -2.20 0.28 -0.10
H -1.17 -0.90 0.74
H -0.94 -2.14 -1.23
H -1.98 -1.00 -2.09
H 0.94 -1.60 -2.77
H -0.46 -2.16 -3.68
H -0.08 -0.44 -3.62
H 1.64 1.76 3.23

Changing bonds at start, saddle and product (Å; atoms numbered as listed): C3-C8 1.53, 1.79, 3.35; O10-H22 0.96, 1.38, 4.06; C1-H22 3.87, 1.28, 1.09